Calculated reaction energies (electronic energies, gas phase; products apart; closed-shell steps only; from a machine-learned potential, ±0.6 kcal/mol)

reaction, reaction energy (kcal/mol)
CC1=C(N)C(C)CN=C1 -> C=N/C=C(C)\C(N)=C\C | 21.8
CC1=C(N)C(C)CN=C1 -> CC1=CN=C[C@@H](C)[C@H]1N | 8.1
CC1=C(N)C(C)CN=C1 -> CC1=CNCC(C)=C1N | 5.9
CC1=C(N)C(C)CN=C1 -> CC1=CNC[C@@H]2C[C@]12N | 18.3
CC1=C(N)C(C)CN=C1 -> CC1=CN(C)CC=C1N | 11.6
CC1=C(N)C(C)CN=C1 -> CC1=CN2C[C@@]2(C)[C@H]1N | 25.0
CC1=C(N)C(C)CN=C1 -> C=C/C(N)=C(/C)CN=C | 29.9
CC1(O)CC(Cl)=C1F -> C=C(Cl)/C(F)=C(\C)O | -7.8
CC1(O)CC(Cl)=C1F -> C=C(Cl)/C(F)=C(/C)O | -8.2
CC1(O)CC(Cl)=C1F -> C=C1CC(Cl)=C1F.O | 15.8
CC1(O)CC(Cl)=C1F -> C[C@@]12C[C@@H](Cl)[C@]1(F)O2 | 8.5
CC1(O)CC(Cl)=C1F -> CC1=CC(Cl)=C1F.O | 51.2
NC[C@@]1(F)OC[C@H]1Cl -> F.N/C=C1\OCC1Cl | 19.0
NC[C@@]1(F)OC[C@H]1Cl -> C=CCl.NCC(=O)F | -2.5
NC[C@@]1(F)OC[C@H]1Cl -> F.NCC1=C(Cl)CO1 | 27.8
NC[C@@]1(F)OC[C@H]1Cl -> C=O.NC/C(F)=C\Cl | 23.8
NC[C@@]1(F)OC[C@H]1Cl -> N/C=C(\F)C(Cl)CO | -4.3
NC[C@@]1(F)OC[C@H]1Cl -> Cl.NCC1(F)C=CO1 | 25.8
NC[C@@]1(F)OC[C@H]1Cl -> NCC(=O)C(Cl)CF | -10.6